[1,3] hydrogen shift: 6 computed examples (electronic energies, gas phase; closed-shell steps only; from a machine-learned potential, ±0.6 kcal/mol)

barrier in kcal/mol
CCN1CC(Cl)=C1S>>CCN1CC(Cl)C1=S  49.5
CCCC(F)CC=N>>CCCC(F)/C=C\N  66.6
C=CC(C=C)S(C)=O>>C=CC(C=C)[S+]([CH2-])O  51.7
C=CC(C#N)S(C)=O>>C=CC(C#N)[S+]([CH2-])O  53.7
C=CC(S(C)=O)C(F)(F)F>>C=CC([S+]([CH2-])O)C(F)(F)F  55.0
C=CC(c1ccc(OC)cc1)S(C)=O>>C=C[C-](c1ccc(OC)cc1)[S+](C)O  48.6